Calculated reactions, lowest barriers found (gas phase, electronic energies; products apart; ±0.6 kcal/mol)

**C=C(C=S)/C(S)=C\C**
→ CC1CC(C=S)=C1S: reaction energy -0.8 kcal/mol, Ea = 39.0 kcal/mol
→ C/C(C=S)=C1\SC1C: reaction energy -3.8 kcal/mol, Ea = 40.7 kcal/mol

**CNNC(N)SN**
→ CN/N=C/N.[NH3+][S-]: reaction energy 27.5 kcal/mol, Ea = 22.9 kcal/mol
→ C=N.NSC(N)N: reaction energy -3.4 kcal/mol, Ea = 72.1 kcal/mol

**CC#C/C=C(C)/C(Br)=C/C**
→ C=C(C=C=CC)/C(Br)=C/C: reaction energy 4.6 kcal/mol, Ea = 52.2 kcal/mol
→ C=C/C(Br)=C(/C)CC#CC: reaction energy 5.8 kcal/mol, Ea = 71.4 kcal/mol
→ CC=C=CC1(C)C(C)=C1Br: reaction energy 34.8 kcal/mol, Ea = 90.8 kcal/mol

**C1CN2CNCCC2=N1**
→ C=NCCC1=NCCN1: reaction energy 12.1 kcal/mol, Ea = 53.7 kcal/mol
→ C1=C2NCCN2CNC1: reaction energy 11.8 kcal/mol, Ea = 75.5 kcal/mol
→ C1=C2[N-]CC[NH+]2CNC1: reaction energy 51.7 kcal/mol, Ea = 80.7 kcal/mol
→ C1=N/CC/N=C/NCC/1: reaction energy 24.4 kcal/mol, Ea = 84.8 kcal/mol
→ C/C=N\C1=NCNCC1: reaction energy 14.2 kcal/mol, Ea = 86.4 kcal/mol
→ C=NCN1CCN=C1C: reaction energy 16.4 kcal/mol, Ea = 110.2 kcal/mol

**C=N[C@@H](C)[C@@H](O)[C@H](C)N**
→ C[C@H](N)[C@@H]1OCN[C@H]1C: reaction energy -9.5 kcal/mol, Ea = 46.2 kcal/mol
→ C/C=N/C.CC(N)C=O: reaction energy 12.2 kcal/mol, Ea = 48.8 kcal/mol
→ C[C@@H]1NCN[C@@H](C)C1O: reaction energy -12.9 kcal/mol, Ea = 55.7 kcal/mol
→ C=N/C(C)=C/C(C)N.O: reaction energy 11.8 kcal/mol, Ea = 73.4 kcal/mol

**C[C@@H]1CN[C@@](S)(N=O)O1**
→ C[C@@H]1CN[C@@]([S-])([NH+]=O)O1: reaction energy 10.8 kcal/mol, Ea = 23.5 kcal/mol
→ CC1C[NH+]=C(N([O-])S)O1: reaction energy 6.7 kcal/mol, Ea = 26.5 kcal/mol
→ CC(O)CNC(=S)N=O: reaction energy -4.7 kcal/mol, Ea = 41.5 kcal/mol
→ C=CCNC(O)(S)N=O: reaction energy 12.5 kcal/mol, Ea = 64.9 kcal/mol